Lowest calculated barriers found (gas phase, electronic energies; products apart; closed-shell steps only)

reaction, barrier, reaction energy (kcal/mol)
OCC1OCN=C([SiH3])O1>>C=NC(=O)[SiH3].O=CCO,33.8 ± 0.6,23.0 ± 0.6
OCC1OCN=C([SiH3])O1>>[SiH3][C@]12NCO[C@H](CO1)O2,50.3 ± 0.7,1.8 ± 0.7
OCC1OCN=C([SiH3])O1>>C=C1OCN=C([SiH3])O1.O,81.2 ± 0.7,13.6 ± 0.6
CCC(F)(OC)[SiH2]C>>CCC(C)(OC)[SiH2]F,21.7 ± 0.6,-33.6 ± 0.6
CCC(F)(OC)[SiH2]C>>CC[C@H](F)[Si@@H](C)OC,56.0 ± 0.6,-33.0 ± 0.6
CCC(F)(OC)[SiH2]C>>CC/C(OC)=[SiH]\C.F,59.6 ± 0.6,37.8 ± 0.6
CCC(F)(OC)[SiH2]C>>CC/C(OC)=[SiH]/C.F,60.5 ± 0.6,37.8 ± 0.6
CCC(F)(OC)[SiH2]C>>CCC(=O)[SiH2]C.CF,77.6 ± 0.6,10.2 ± 0.6
CCO[C@]1(C)CN[C@@]1(C)CCl>>CCOC(C)(CN)/C(C)=C/Cl,66.9 ± 0.8,-1.9 ± 0.8
CCO[C@]1(C)CN[C@@]1(C)CCl>>CCOC1(C)CN=C1C.CCl,84.8 ± 0.8,21.4 ± 0.8
CCO[C@]1(C)CN[C@@]1(C)CCl>>CCOC(C)(CN)/C(C)=C\Cl,94.2 ± 0.8,0.0 ± 0.8
CCO[C@]1(C)CN[C@@]1(C)CCl>>C.CCOC1=CNC1(C)CCl,96.6 ± 2.1,24.9 ± 0.8